Addition: 15 computed examples (gas phase, electronic energies; relative to separate molecules; closed-shell steps only)

barrier, reaction energy in kcal/mol
ClC1=CC=C=C1.N/C(F)=C1\CN1 → N=C(F)C1(C2(Cl)C=CC=C2)CN1: -1.3 ± 2.2, -115.4 ± 2.2
C#CCOC.[CH2-][S+](C)C → COC/[C-]=C\C[S+](C)C: 20.1 ± 0.7, -4.8 ± 0.6
C/C=N\C=C/O.SPC1=CC1 → C/C=N\[C@@H](C=O)[C@@H]1C[C@H]1PS: 26.4 ± 0.8, -49.3 ± 0.8
C=CCN=N.P/C=C/CC=S → C[C@@H](CN=N)[C@@H](C=P)CC=S: 27.6 ± 0.8, -26.2 ± 0.8
C/C(F)=C(/O)P.C/C=C(/Cl)CS → C[C@@H]([C@@H](Cl)CS)[C@@](C)(F)C(=O)P: 31.6 ± 0.8, -32.1 ± 0.8
O=NSC1=NC1.S=NCCl → O=NSC1=NC1[NH+]([S-])CCl: 34.4 ± 2.2, -19.4 ± 2.1
CC/C=C\Br.N/C(O)=C/SP → CC[C@@H](CBr)[C@H](SP)C(=N)O: 34.5 ± 0.8, -31.6 ± 0.8
N=C1CNSC1.ONC(F)(F)P1OS1 → NC1(N(O)C(F)(F)P2OS2)CNSC1: 38.7 ± 1.0, -20.2 ± 1.0
C=C[SiH2]C.CC(=N)C(Cl)Cl → C/[SiH]=C/CNC(C)C(Cl)Cl: 41.0 ± 0.7, 7.0 ± 0.7
N#CC=O.NC(Cl)(Cl)N=O → NC(Cl)(Cl)N(O)N=C=C=O: 41.3 ± 0.7, 16.8 ± 0.7
COC(P)OC.NC#CC(=O)S → COC(P)(OC)OC(S)=C=CN: 44.3 ± 0.9, -6.5 ± 0.8
C=CC1(F)CO1.CC(P)ONN → C[C@@H](ONN)P[C@H](C)[C@]1(F)CO1: 44.4 ± 0.9, -27.1 ± 0.8
C=C=CC#CF.N=C1SOC1O → C=C=C/C=C(\F)OC1OSC1=N: 47.1 ± 0.8, -47.6 ± 0.8
N#CC=O.NC(Cl)(Cl)N=O → N=C(C=O)NC(Cl)(Cl)N=O: 57.1 ± 0.7, -17.2 ± 0.7
CN(C)NC#N.O=C=C=C=O → CN(C)N=C=NC(=C=O)C=O: 62.0 ± 0.8, 4.2 ± 0.8